Isomers, calculated energies in kcal/mol (electronic energies, gas phase; best shapes found; ±0.5 kcal/mol)

isomer,energy
CC1=NC(O)OC1=N,0.0
CC1(O)N=COC1=N,7.1
CC(=O)C(=N)OC=N,14.2
C[C@]12N=CO[C@@]1(N)O2,22.2

isomer,energy
CPC(C)=C=CO,0.0
C=C1OC1(C)PC,4.7
C#CC(C)(O)PC,5.3

isomer,energy
C=C(F)C(C)(O)CCl,0.0
C[C@]1(O)CC[C@@]1(F)Cl,0.9
C[C@]1(O)C[C@@]1(F)CCl,10.1

isomer,energy
N[Si]1(C#CF)CO1,0.0
CO[Si](=N)C#CF,8.4
N[Si](=C=CF)C=O,15.8
N=[Si](C#CF)CO,36.6
[CH]O[SiH](N)C#CF,38.6

isomer,energy
C=C1CCC(Br)(CC)C1,0.0
C#CCC(Br)(CC)CC,29.1
C#CCC(C)(CC)CBr,30.7
C#CC(Br)C(CC)CC,34.6

isomer,energy
CC(=O)C/C(C)=[O+]/C(C)=O,0.0
C=C(CC(C)=O)OC(C)=[OH+],0.7
C/[O+]=C(/C)O[C]CC(C)=O,70.2